Easiest reactions found, calculated (electronic energies, gas phase; products in contact; machine-learned potential, ±0.4 kcal/mol)

Reactions of N#[N+]CC1CCC1
  N#N.[CH+]1CCCC1   Ea = 3.2 kcal/mol; ΔE = -17.7 kcal/mol
Reactions of N#[N+]CC(=O)O
  N#N.OC1=[O+]C1   Ea = 14.2 kcal/mol; ΔE = 9.2 kcal/mol
  N#N.[O+]#CCO   Ea = 28.7 kcal/mol; ΔE = -9.0 kcal/mol
  N#[N+]C=C(O)O   Ea = 52.1 kcal/mol; ΔE = 1.3 kcal/mol
  N#[N+]C=C=O.O   Ea = 61.5 kcal/mol; ΔE = 22.4 kcal/mol
Reactions of N#[N+]CCN
  C1C[NH2+]1.N#N   Ea = 5.6 kcal/mol; ΔE = -31.4 kcal/mol
  [N-]=[N+]=CC[NH3+]   Ea = 36.0 kcal/mol; ΔE = 6.7 kcal/mol